Computed reactions and barriers (gas phase, no zero-point energy; reactants and products apart)

reactant: C1PC1C[CH:4]=[S:3].O/[CH:2]=C(\Br)C#[CH:1]
product: O[C@@H:2]1C(Br)=C=[CH:1][S:3][C@@H:4]1C[C@@H]1CP1
bonds: formed C1–S3, C2–C4
barrier: 57 ± 4 kJ/mol
reaction energy: -82 ± 4 kJ/mol

reactant: C1PC1C[CH:4]=[S:3].O/[CH:2]=C(\Br)C#[CH:1]
product: O[C@H:2]1C(Br)=C=[CH:1][C@@H:4](C[C@@H]2CP2)[S:3]1
bonds: formed C1–C4, C2–S3
barrier: 76 ± 4 kJ/mol
reaction energy: -61 ± 4 kJ/mol

reactant: C#C/[C:1](Br)=C/[OH:2].C1PC1C[CH:4]=[S:3]
product: C#C[C@:1](Br)(C=[O:2])[C@@H:4](C[C@@H]1CP1)[SH:3]
bonds: broken O2–H5; formed C1–C4, H5–S3
barrier: 78 ± 4 kJ/mol
reaction energy: -109 ± 4 kJ/mol

reactant: C(=[S:3])[CH2:4]C1CP1.O/C=C(\Br)[C:2]#[CH:1]
product: O/C=C(\Br)[C:2](=[CH2:1])[S:3]/C=[CH:4]\C1CP1
bonds: broken C4–H5; formed C1–H5, C2–S3
barrier: 116 ± 4 kJ/mol
reaction energy: -167 ± 4 kJ/mol

reactant: C#C/[C:1](Br)=[CH:2]/O.C(=[S:3])[CH2:4]C1CP1
product: C#C[C@:1](Br)([CH2:2]O)[S:3]/C=[CH:4]\[C@@H]1CP1
bonds: broken C4–H5; formed C1–S3, C2–H5
barrier: 170 ± 4 kJ/mol
reaction energy: -64 ± 4 kJ/mol

reactant: O/[CH:2]=C(\Br)C#[CH:1].S=[CH:3]CC1CP1
product: O[C@@H:2](C(Br)=C=[CH2:1])[C:3](=S)C[C@@H]1CP1
bonds: broken C3–H4; formed C1–H4, C2–C3
barrier: 201 ± 9 kJ/mol
reaction energy: -103 ± 4 kJ/mol

reactant: C[S:1][C@@H:2]1[C@H](C(N)=O)[C@H](F)[S:3]1
product: C[S+:1]1[CH-:2]C(C(N)=O)C(F)[S:3]1
bonds: broken C2–S3; formed S1–S3
barrier: 167 ± 9 kJ/mol
reaction energy: 98 ± 3 kJ/mol

reactant: CS[C@H]1S[C@@H](F)[C@H]1C([NH2:1])=[O:2]
product: CS[C@H]1S[C@@H](F)[C@H]1C(=[NH:1])[OH:2]
bonds: broken N1–H3; formed O2–H3
barrier: 214 ± 3 kJ/mol
reaction energy: 51 ± 3 kJ/mol

reactant: CS[C@H:1]1[S:2][C@@H:3](F)[C@H:4]1C(N)=O
product: CS[CH:1]=[S:2].NC(=O)/[CH:4]=[CH:3]\F
bonds: broken C1–C4, S2–C3
barrier: 224 ± 3 kJ/mol
reaction energy: 67 ± 3 kJ/mol

reactant: CS[C@H:1]1[S:2][C@@H:3](F)[C@H:4]1C(N)=O
product: CS/[CH:1]=[CH:4]\C(N)=O.F[CH:3]=[S:2]
bonds: broken C1–S2, C3–C4
barrier: 224 ± 9 kJ/mol
reaction energy: 89 ± 3 kJ/mol

reactant: CS[C@H]1[S:1][C@@H](F)[C@H:2]1C(N)=O
product: CSC1[SH+:1]C(F)/[C:2]1=C(/N)[O-]
bonds: broken C2–H3; formed S1–H3
barrier: 301 ± 3 kJ/mol
reaction energy: 245 ± 3 kJ/mol

reactant: CO[CH:1]1[O:2][CH2:3]C=N[C:4]1=S
product: CO[CH:1]=[O:2].S=[C:4]=NC=[CH2:3]
bonds: broken C1–C4, O2–C3
barrier: 192 ± 3 kJ/mol
reaction energy: -45 ± 3 kJ/mol

reactant: CO[CH:1]1C(=[S:5])N=[CH:4][CH2:3][O:2]1
product: CO[CH:1]1/C(=N\[CH2:4][CH:3]=[O:2])[S:5]1
bonds: broken C1–O2, C3–H6; formed C1–S5, C4–H6
barrier: 195 ± 3 kJ/mol
reaction energy: 62 ± 3 kJ/mol

reactant: COC1O[CH2:1]C=NC1=[S:2]
product: COC1O[CH:1]=CN=C1[SH:2]
bonds: broken C1–H3; formed S2–H3
barrier: 224 ± 3 kJ/mol
reaction energy: -19 ± 3 kJ/mol

reactant: COC1O[CH2:1]C=N[C:2]1=S
product: CO[C@@H]1[O+]=[CH:1]C=N[C@@H:2]1[S-]
bonds: broken C1–H3; formed C2–H3
barrier: 273 ± 9 kJ/mol
reaction energy: 175 ± 9 kJ/mol

reactant: CO[CH:1]1C(=[S:4])N=C[CH2:3][O:2]1
product: CO/[CH:1]=C(\N=C/[CH:3]=[O:2])[SH:4]
bonds: broken C1–O2, C3–H5; formed S4–H5
barrier: 273 ± 3 kJ/mol
reaction energy: 52 ± 3 kJ/mol

reactant: CO[CH:1]1OCC=NC1=[S:2]
product: CO[C:1]1=C([SH:2])N=CCO1
bonds: broken C1–H3; formed S2–H3
barrier: 290 ± 9 kJ/mol
reaction energy: 10 ± 3 kJ/mol